Lowest calculated barriers found (gas phase, electronic energies; reactants and products apart; closed-shell steps only)

O=CC1(F)CCCCC1

| product | barrier (kJ/mol) | reaction energy (kJ/mol) | kind |
|---|---|---|---|
| C=CCCC/C(F)=C\O | 293 ± 3 | 150 ± 3 |  |
| C=O.FC1=CCCCC1 | 333 ± 3 | 130 ± 3 | loss of formaldehyde |
| F.O=C=C1CCCCC1 | 339 ± 3 | 68 ± 3 | loss of hydrogen fluoride |
| CCCCCC(F)=C=O | 382 ± 3 | 157 ± 3 |  |
| O[C@H]1[C@H]2CCC[C@]1(F)C2 | 388 ± 3 | 57 ± 3 |  |


c1c[nH]c(C2CC2)c1.c1c[nH]cn1

| product | barrier (kJ/mol) | reaction energy (kJ/mol) | kind |
|---|---|---|---|
| C1=CN[C@](C2CC2)([C@@H]2C=NC=N2)C1 | 178 ± 4 | 57 ± 4 | addition |
| C1=NCN=C1.c1c[nH]c(C2CC2)c1 | 224 ± 4 | 69 ± 4 | hydrogen shift, carried by another molecule |
| C1=C[C@H]([C@@H]2CN=CN2)C(=C2CC2)N1 | 259 ± 4 | 109 ± 4 | addition |


CC(=O)CC(=O)SCF

| product | barrier (kJ/mol) | reaction energy (kJ/mol) | kind |
|---|---|---|---|
| C/C(O)=C\C(=O)SCF | 240 ± 3 | 17 ± 3 | [1,3] hydrogen shift |
| C=C(O)SCF.C=C=O | 250 ± 3 | 184 ± 3 | loss of ketene |
| CC(=O)CC(=S)OCF | 256 ± 3 | 32 ± 3 | [1,3] shift of a group |
| CC(=O)/C=C(\O)SCF | 268 ± 3 | 10 ± 3 | [1,3] hydrogen shift |
| C=C1CC(O)(SCF)O1 | 271 ± 3 | 129 ± 3 |  |
| C=C(O)CC(=O)SCF | 306 ± 3 | 45 ± 3 | [1,3] hydrogen shift |
| C.O=C=CC(=O)SCF | 358 ± 3 | 84 ± 3 | loss of methane |


C[C@H]1CCC[C@]1(O)CO

| product | barrier (kJ/mol) | reaction energy (kJ/mol) | kind |
|---|---|---|---|
| CC1CCC=C1CO.O | 288 ± 2 | 58 ± 2 | loss of water |
| CCCC(C)C(=O)CO | 329 ± 2 | 10 ± 2 |  |
| CCCCCC(=O)CO | 347 ± 2 | 15 ± 2 |  |
| CC1CCCC1=O.CO | 362 ± 2 | 52 ± 2 | loss of methanol |
| CCCCC/C(O)=C/O | 453 ± 2 | 55 ± 2 |  |